Easiest reactions found, calculated (gas phase, electronic energies; relative to separate molecules; ±1.9 kJ/mol)

**C=COC.COCCC(=O)O**
1. COCCC(=O)OC(C)OC; activation energy 144 kJ/mol, energy change -82 kJ/mol
2. C=COCC(O)(O)CCOC; activation energy 353 kJ/mol, energy change -3 kJ/mol
3. C=COC(O)(CCOC)OC; activation energy 356 kJ/mol, energy change 19 kJ/mol

* * *

**C=COC.CC(C)CC(=O)O**
1. COC(C)OC(=O)CC(C)C; activation energy 108 kJ/mol, energy change -81 kJ/mol
2. COCCOC(=O)CC(C)C; activation energy 266 kJ/mol, energy change -43 kJ/mol
3. CO[C@H](C)C[C@@H](C)CC(=O)O; activation energy 410 kJ/mol, energy change -89 kJ/mol

* * *

**C=COC.O=C(O)CS**
1. COC(C)OC(=O)CS; activation energy 94 kJ/mol, energy change -84 kJ/mol
2. COC(C)SCC(=O)O; activation energy 146 kJ/mol, energy change -98 kJ/mol
3. COC(O)CC(=O)CS; activation energy 186 kJ/mol, energy change -53 kJ/mol